Computed reactions, easiest found (gas phase, no zero-point energy; reactants and products apart; closed-shell steps only)

COC1=C(C)OC(C)N1
* C/C=[NH+]/C(OC)=C(/C)[O-], reaction energy 12.7 ± 0.6 kcal/mol, Ea = 25.9 ± 0.6 kcal/mol  (ring opening)
* C/C=[NH+]\C(OC)=C(\C)[O-], reaction energy 13.8 ± 0.6 kcal/mol, Ea = 27.1 ± 0.6 kcal/mol  (ring opening)
* C[C@@H]1N[C@@]2(C)O[C@@]2(C)O1, reaction energy -11.6 ± 0.6 kcal/mol, Ea = 69.9 ± 0.6 kcal/mol
* C/C=N/C(OC)C(C)=O, reaction energy -4.1 ± 0.6 kcal/mol, Ea = 73.2 ± 0.6 kcal/mol

---

CN(C(=S)Cl)C(C)(C)C
* CN([C]SCl)C(C)(C)C, reaction energy 12.7 ± 0.6 kcal/mol, Ea = 31.8 ± 0.7 kcal/mol  ([1,2] shift of a group)
* C/N=C(\S)Cl.C=C(C)C, reaction energy 21.8 ± 0.6 kcal/mol, Ea = 46.6 ± 0.6 kcal/mol
* CS/C(Cl)=N/C(C)(C)C, reaction energy -5.8 ± 0.6 kcal/mol, Ea = 59.6 ± 0.6 kcal/mol  ([1,3] shift of a group)
* CC(C)(C)N=C=S.CCl, reaction energy -3.5 ± 0.6 kcal/mol, Ea = 66.7 ± 0.7 kcal/mol  (loss of chloromethane)

---

CCN(CNC)C(C)OC
* C=CN(CC)CNC.CO, reaction energy 17.1 ± 0.7 kcal/mol, Ea = 55.6 ± 0.7 kcal/mol  (loss of methanol)
* CC=O.CCN(C)CNC, reaction energy 7.4 ± 0.7 kcal/mol, Ea = 70.9 ± 0.7 kcal/mol  (loss of acetaldehyde)
* C=COC.CCNCNC, reaction energy 21.0 ± 0.7 kcal/mol, Ea = 72.1 ± 0.7 kcal/mol

---

COCC1=CNCO1
* C=[NH+]/C=C(\[O-])COC, reaction energy 6.4 ± 0.6 kcal/mol, Ea = 23.3 ± 0.6 kcal/mol  (ring opening)
* C=C1CNCO1.C=O, reaction energy 5.8 ± 0.6 kcal/mol, Ea = 50.3 ± 0.6 kcal/mol  (loss of formaldehyde)
* COCC1=[O+][CH-]NC1, reaction energy 42.7 ± 0.6 kcal/mol, Ea = 72.3 ± 0.6 kcal/mol  (hydrogen shift)

---

C[C@@H]1[C@H](F)[C@@]1(CBr)N(C)C
* CCC(F)/C(=C/Br)N(C)C, reaction energy -8.2 ± 0.7 kcal/mol, Ea = 51.5 ± 0.7 kcal/mol

---

C=C(N)C(Cl)Cl.ClCC1=NCC1
* N[C@@H](C[C@]1(CCl)CC=N1)C(Cl)Cl, reaction energy -23.5 ± 0.8 kcal/mol, Ea = 36.2 ± 2.2 kcal/mol  (addition)
* C[C@@](N)(C(Cl)Cl)[C@]1(CCl)CC=N1, reaction energy -19.6 ± 0.8 kcal/mol, Ea = 43.1 ± 0.9 kcal/mol  (addition)

---

CNC#N.O=CC(O)C=O
* CN=C=N[C@@H](O)[C@H](O)C=O, reaction energy -11.4 ± 0.7 kcal/mol, Ea = 23.8 ± 0.7 kcal/mol  (addition)
* CNC(=N)O/C=C(\O)C=O, reaction energy -22.5 ± 0.7 kcal/mol, Ea = 28.1 ± 0.7 kcal/mol  (addition)
* CN=C=N.O=CC(O)C=O, reaction energy 3.6 ± 0.7 kcal/mol, Ea = 54.3 ± 0.7 kcal/mol  (hydrogen shift, carried by another molecule)
* CO[C@@H](N=C=N)[C@H](O)C=O, reaction energy -5.3 ± 0.7 kcal/mol, Ea = 76.4 ± 0.7 kcal/mol

---

O=C(O)C([SiH3])C(=O)O
* O=C(O)/C=C(\O)O[SiH3], reaction energy -12.1 ± 0.6 kcal/mol, Ea = 24.1 ± 0.6 kcal/mol  ([1,3] shift of a group)
* O=C(O)/C=C(/O)O[SiH3], reaction energy -3.8 ± 0.6 kcal/mol, Ea = 30.4 ± 0.6 kcal/mol  ([1,3] shift of a group)
* O=C=O.OC(O)=C[SiH3], reaction energy 14.8 ± 0.6 kcal/mol, Ea = 31.1 ± 0.6 kcal/mol  (loss of carbon dioxide)
* O=C=CC(=O)O.O[SiH3], reaction energy 12.1 ± 0.6 kcal/mol, Ea = 41.2 ± 0.6 kcal/mol